Computed activation energies (electronic energies, gas phase; relative to separate molecules; closed-shell steps only)

reaction, barrier (kcal/mol)
C[SiH2]NC(Br)NC(C)=O>>C[SiH2]N/C=[NH+]/C(C)=O.[Br-]  8.5 ± 0.7
C[SiH2]NC(Br)NC(C)=O>>CC(=N)O.C[SiH2]/N=C\Br  36.1 ± 0.6
C[SiH2]NC(Br)NC(C)=O>>C[C@@H]1N[C@@H](Br)N[Si@@H](C)O1  44.6 ± 0.7
C[SiH2]NC(Br)NC(C)=O>>C[SiH2]NC(Br)/N=C(\C)O  45.6 ± 0.6
C[SiH2]NC(Br)NC(C)=O>>CC(N)=O.C[SiH2]/N=C\Br  57.8 ± 0.6
C[SiH2]NC(Br)NC(C)=O>>C=C(O)NC(Br)N[SiH2]C  69.9 ± 0.6
CC(C)(C)C=C=O>>CC1(C)CC1C=O  65.3 ± 0.3
CC(C)(C)C=C=O>>C#CO.C=C(C)C  72.0 ± 0.3
CC(C)(C)C=C=O>>CC(=O)C=C(C)C  80.4 ± 0.3
CC(C)(C)C=C=O>>C=C(C)C.C=C=O  83.9 ± 0.3
CC(C)(C)C=C=O>>CC(C)(C)C#CO  91.2 ± 0.3
CC(C)(C)C=C=O>>CC(C)CC=C=O  103.3 ± 0.3
C=CO.O=C=CC1CC1>>O=CC/C(O)=C/C1CC1  11.6 ± 0.4
C=CO.O=C=CC1CC1>>C=COC(=O)CC1CC1  38.2 ± 0.4
C=CO.O=C=CC1CC1>>CC(O)OC#CC1CC1  42.4 ± 0.4
C=CO.O=C=CC1CC1>>CC(O)C(=O)C=C1CC1  47.3 ± 0.4
C=CO.O=C=CC1CC1>>OCCOC#CC1CC1  52.9 ± 0.4
CN.CN(C)/C=C/C(F)F>>CNC(CC(F)F)N(C)C  45.4 ± 0.7
CN.CN(C)/C=C/C(F)F>>CNC([CH-][NH+](C)C)C(F)F  58.7 ± 0.7
CN.CN(C)/C=C/C(F)F>>CNC.NC/C=C/C(F)F  82.7 ± 0.7